Calculated reactions, lowest barriers found (electronic energies, gas phase; relative to separate molecules; products apart, ions in contact; machine-learned potential)

**C=CC(=C=C=S)[SiH2]OC**
* CO[SiH2]C1=CCC1=C=S, barrier 36.4 ± 0.7 kcal/mol   energy change +2.3 ± 0.6 kcal/mol  (ring closure (ring of 4))
* C=C/C(C=C=S)=[SiH]\OC, barrier 49.8 ± 2.1 kcal/mol   energy change +13.1 ± 0.6 kcal/mol  ([1,3] hydrogen shift)
* C/C=C1/C(=C=S)[SiH]1OC, barrier 50.4 ± 0.7 kcal/mol   energy change +1.7 ± 0.6 kcal/mol
* C=C/C(C#CS)=[SiH]\OC, barrier 52.5 ± 0.8 kcal/mol   energy change +21.4 ± 0.6 kcal/mol  ([1,5] hydrogen shift)
* C/C=C1/[SiH2]OCC1=C=S, barrier 58.2 ± 2.1 kcal/mol   energy change -23.7 ± 0.6 kcal/mol
* C=C[C@H]1C#CS[Si@@H]1OC, barrier 67.2 ± 0.6 kcal/mol   energy change +9.8 ± 0.6 kcal/mol
* C#C.CO[SiH2]C#CC=S, barrier 72.8 ± 0.7 kcal/mol   energy change +39.4 ± 0.6 kcal/mol  (loss of acetylene)

* * *

**C=C=NNSC.OC1=NCC=C1**
* CSN/N=C\CC1(O)C=CC=N1, barrier 35.6 ± 0.8 kcal/mol   energy change -23.3 ± 0.8 kcal/mol  (addition)
* C[C]/N=[NH+]/SC.Oc1ccc[n-]1, barrier 41.4 ± 2.2 kcal/mol   energy change +33.3 ± 2.2 kcal/mol  (hydrogen transfer between molecules)
* C=C=NNSCC1C=C(O)NC1, barrier 65.5 ± 0.9 kcal/mol   energy change -5.3 ± 0.8 kcal/mol  (addition)

* * *

**OCC1(O)CCS1**
* O=C(CO)CCS, barrier 40.4 ± 0.5 kcal/mol   energy change -6.8 ± 0.5 kcal/mol
* C=C.OCC(O)=S, barrier 59.8 ± 0.5 kcal/mol   energy change +19.2 ± 0.5 kcal/mol  (retro-[2+2] cycloaddition)
* OC[C@H](O)[C@H]1CS1, barrier 65.0 ± 0.5 kcal/mol   energy change +2.9 ± 0.5 kcal/mol
* O[C@H]1CCS[C@H]1O, barrier 68.0 ± 0.5 kcal/mol   energy change -13.2 ± 0.5 kcal/mol
* CCSC(=O)CO, barrier 82.3 ± 0.5 kcal/mol   energy change -13.3 ± 0.5 kcal/mol